Calculated relative energies of isomers, kcal/mol (gas phase, no zero-point energy; best shapes found; machine-learned potential)

CN[Si](C)(C)NCN=O < CN[SiH](C)N(C)CN=O < CNN(/C=N/O)[SiH](C)C < CNN(CN=O)[SiH](C)C
0, 19 ± 1, 27 ± 1, 50 ± 1

---

Cc1sncc1C(=O)Cl < [C-]#[N+]C(C(=O)Cl)C(C)=S < C=C1S[C@@H]2N[C@]12C(=O)Cl ≈ CC(=S)C1(C(=O)Cl)C=N1 < C=C(S)C1(C(=O)Cl)C=N1
0, 48 ± 1, 58 ± 1, 58 ± 1, 63 ± 1

---

CC[C@H](C)[C@@](Cl)(O[SiH3])C(C)=N < CC[C@@](C)([SiH3])[C@](O)(Cl)C(C)=N < C=C(N)[C@@](O)(Cl)[C@](C)([SiH3])CC
0, 27 ± 1, 30 ± 1

---

C[C@@]12C(=O)O[C@@H]1CC[C@H]2F < C=C1C(=O)OCCCC1F < C=CCC(F)C(=C)C(=O)O < C=C(C=O)C(F)CCC=O < FC1CCCOC2=C1CO2
0, 14 ± 1, 16 ± 1, 28 ± 1, 45 ± 1

---

CC/C=C/CCO[SiH3] < CC/C([SiH3])=C\CCO < CCC([SiH3])/C=C/CO < CC[C@@H]([SiH3])[C@H]1CCO1
0, 21 ± 1, 25 ± 1, 32 ± 1

---

C[C@H]1CCC(=O)[C@H](N)C1 < CC[C@@H]1CC(=O)[C@H](N)C1 < N[C@@H]1C[C@@H]2CC[C@@]1(O)C2 < NCCC1CCC(=O)C1 < C[C@@H]1CC[C@](O)(C=N)C1 < N=CC[C@@H]1CC[C@@H](O)C1
0, 2 ± 1, 4 ± 1, 5 ± 1, 9 ± 1, 15 ± 1

---

N=C1SCCOC1N < N=C(CN)SCC=O < N=CC(=N)SCCO < N/C=C1\NOCCS1 < C=CS/C(=C/N)NO
0, 2 ± 1, 8 ± 1, 43 ± 1, 51 ± 1

---

C=C1C(C(C)=N)=CN1C < C=C1[N-]CC=C1C(C)=[NH2+] < C=C1/C(=C(\C)N)C2CN12
0, 6 ± 2, 7 ± 1

---

CC(=O)CC(O)OC(C)=S ≈ C[C@@]1(S)CC(=O)C[C@H](O)O1 < CC(=S)CC(=O)CC(O)O < CC(O)(S)CC(=O)CC=O ≈ C[C@@]1(S)C=C(O)C[C@H](O)O1 < C[C@@]1(S)CC(O)=C[C@H](O)O1 ≈ C=C(O)CC(C)(S)OC=O < CC(O)(S)CC(=O)/C=C/O < C[C@@]12C[C@@](O)(C[C@H](O)O1)S2
0, 0, 6 ± 1, 8 ± 1, 8 ± 1, 9 ± 1, 9 ± 1, 10 ± 1, 12 ± 1

---

C[C@@H]1NS[C@H](C)C1=S < CC1=[NH+]S[C@H](C)[C@@H]1[S-] < CC1=C([S-])C(C)[NH2+]S1 < C/C=C(/[S-])C(C)[NH+]=S < CC1=C([S-])C(C)[SH+]N1
0, 19 ± 1, 25 ± 1, 32 ± 2, 39 ± 1